Isomers by computed energy, kJ/mol (electronic energies, gas phase; best shapes found; ±3 kJ/mol)

CC(=N)[C@H](F)[C@@H](C)NS  0
C=C(N)[C@H](F)[C@@H](C)NS  10
C[C@@H]1[C@@H](F)[C@@](C)(N)N1S  14
CC1[C-](F)C(C)(N)[NH+]1S  295

C[S+](O)CN  0
CS(=O)C[NH3+]  11
[CH2-][S+](O)C[NH3+]  126

CC1=CS[C@@H](Cl)[C@H]1C  0
C/C(C=S)=C(\C)CCl  64
C/C(=C\Cl)C(C)C=S  80
CC1=C[SH+]C(Cl)[C-]1C  223

C[C@@H]1C[C@@H](N)C(C)(C)N1  0
C/C=N/C(C)(C)C(C)N  43
C=CNC(C)(C)C(C)N  61